Calculated reactions (gas phase, electronic energies; relative to separate molecules; closed-shell steps only)

product, barrier (kcal/mol)

From FC1=C2OC2=CO1.NC#CC(=O)O
NC1=C(C(=O)O)[C@]2(F)O[C@H]1C1=C2O1	5.0 ± 1.1

* * *

From C=CC1(PF)COCN1C
CN1COC/C1=C\CPF	40.9 ± 0.7
C=C/C(COCNC)=P\F	44.2 ± 0.7
C/C=C(\CO/C=N/C)PF	45.4 ± 0.7
C=NCOC/C(=C/C)PF	49.1 ± 0.7
C/C=C(\CO/C=N\C)PF	65.6 ± 0.7

* * *

From C/C(O)=C(/O)P.ClC1=CCSS1
C[C@](O)(C(=O)P)[C@]1(Cl)CCSS1	24.6 ± 0.9
CC(=O)[C@](O)(P)[C@]1(Cl)CCSS1	29.9 ± 0.9
C=C(O)[C@](O)(P)[C@@H]1CSS[C@H]1Cl	36.9 ± 0.9
C[C@](O)([C@H](O)P)[C@]1(Cl)C=CSS1	40.1 ± 0.9

* * *

From C=C(CN)C(C)(N)O
C=C(CN)C(C)=O.N	41.2 ± 0.6
C=C(CN)C(C)=N.O	50.9 ± 0.6
CC(C)(CN)C(N)=O	68.2 ± 0.6
C=C(CN)C([CH2-])([NH3+])O	72.3 ± 0.6
C[C@](N)(O)[C@H]1C[C@H]1N	73.4 ± 0.6
C.C=C(CN)C(N)=O	81.0 ± 0.6

* * *

From CNC1=C(C#CN)CCNN1
C=C(C#CN)C(=N)NC.C=N	39.4 ± 0.8
C/N=C1\NNCCC1=C=CN	39.6 ± 0.8

* * *

From N/C=C(/O)PCl
Cl.N=CC(O)=P	26.7 ± 0.4
NCC(=O)PCl	61.7 ± 0.4

* * *

From C=C=C(PO)SC
CC#CSC.O=P	28.8 ± 0.5
C=S.CC#CPO	46.6 ± 0.5
CSC1=C(C)P1O	51.2 ± 0.5

* * *

From C=CC(=C)C#N.ClCSN1C=CO1
N#CC1=CC[C@H]2ON(SCCl)[C@H]2C1	20.4 ± 0.9

* * *

From C=C(C)C(Cl)(OC)N(C)C
C=O.CC(C)=C(Cl)N(C)C	53.1 ± 0.7
C=C(C)C(=O)Cl.CN(C)C	64.6 ± 0.7
C=C(C)/C(=N/C)OC.CCl	71.7 ± 0.7

* * *

From C#CC1=COC=C(O)[SiH]1C
C#CC1=COCC(=O)[SiH]1C	63.7 ± 0.7
C#C[C@]12COC=C(O)[Si@H]1C2	87.8 ± 2.1

* * *

From C=C(C)C(C)(O)CCOC
C=COC.CC(C)=C(C)O	58.1 ± 0.4
C=C(C)C(=C)CCOC.O	69.5 ± 0.4
C=CC(C)(O)C(=C)C.CO	71.1 ± 0.4
C.C=C(C)C(=O)CCOC	88.7 ± 0.4
C=CC.COCCC(C)=O	91.0 ± 0.4
C=C(C)C(C)=O.CCOC	93.0 ± 0.4

* * *

From COC(C)N(C#N)CCl
C=COC.N=C=NCCl	49.8 ± 0.7
COC1CN[C]N1CCl	75.7 ± 0.6
COC(C#N)N(C)CCl	119.0 ± 0.6